Lowest calculated barriers found (gas phase, electronic energies; products apart; closed-shell steps only)

Start: N/N=C1/CC(F)=CO1

| product | barrier (eV) | reaction energy (eV) | kind |
|---|---|---|---|
| N=N[C]C/C(F)=C\O | 2.53 ± 0.03 | 1.62 ± 0.02 |  |
| C=C(F)C=O.[C-]#[N+]N | 2.63 ± 0.02 | 1.72 ± 0.03 | retro-[4+1] cycloaddition |
| N/N=C\C=C(\F)C=O | 3.50 ± 0.02 | 0.18 ± 0.03 |  |

Start: O[C@@H]1CN2CCO[C@H]12

| product | barrier (eV) | reaction energy (eV) | kind |
|---|---|---|---|
| C1=NCCO1.C=CO | 2.58 ± 0.09 | 0.13 ± 0.02 | retro-[2+2] cycloaddition |
| C1=CN2CCOC12.O | 3.40 ± 0.02 | 0.87 ± 0.02 | loss of water |
| CN1CCOC1C=O | 3.63 ± 0.03 | -0.29 ± 0.02 |  |

Start: C=CCC(Br)(SC=O)C(C)C

| product | barrier (eV) | reaction energy (eV) | kind |
|---|---|---|---|
| C=C/C=C(\Br)C(C)C.OC=S | 2.29 ± 0.03 | 0.70 ± 0.03 |  |
| C=CCC(Br)=C(C)C.OC=S | 2.30 ± 0.03 | 0.89 ± 0.03 |  |
| C=C/C=C(/Br)C(C)C.OC=S | 2.32 ± 0.03 | 0.75 ± 0.03 |  |
| C=CCC(S)(Br)C(C)C.[C-]#[O+] | 2.46 ± 0.03 | 0.19 ± 0.03 | loss of carbon monoxide |
| C=C/C=C(\Br)C(C)C.O=CS | 2.71 ± 0.03 | 0.66 ± 0.03 |  |
| CC(C)[C@@]1(Br)C[C@H](C)C(=O)S1 | 2.73 ± 0.04 | -1.35 ± 0.03 |  |

Start: C=C(Cl)C1=CC(F)O1

| product | barrier (eV) | reaction energy (eV) | kind |
|---|---|---|---|
| C=C(Cl)C(=O)/C=C/F | 0.95 ± 0.02 | -0.85 ± 0.02 | ring opening |
| C=C(Cl)C(=O)/C=C\F | 1.57 ± 0.02 | -0.73 ± 0.02 | ring opening |
| F[C@@H]1OC2=C(Cl)C[C@H]21 | 2.63 ± 0.03 | 1.58 ± 0.02 | ring closure (ring of 4) |
| C#CC(=C)Cl.O=CF | 2.86 ± 0.02 | 0.37 ± 0.02 | retro-[2+2] cycloaddition |
| C=C(Cl)C1(F)C=CO1 | 3.29 ± 0.02 | 0.25 ± 0.02 | [1,3] shift of a group |